Lowest calculated barriers found (gas phase, no zero-point energy; products apart; closed-shell steps only; ±0.7 kcal/mol)

From C[C@H]1CO[C@](C)(N)C1=N
* CC(=N)C(=N)C(C)CO, ΔE +7.7 kcal/mol, barrier 59.7 kcal/mol

---

From C=C1C[C@H](C)[C@H](CO)[C@H]1SC
* C=S.CC1=C[C@@H](CO)[C@@H](C)C1, ΔE +24.8 kcal/mol, barrier 43.0 kcal/mol
* C=C1C[C@H](C)C[C@H]1SC.C=O, ΔE +18.6 kcal/mol, barrier 93.2 kcal/mol

---

From C=C/C(BC)=C/N[SiH2]S
* C=CC(BC)/C=[NH+]/[SiH2][S-], ΔE +14.4 kcal/mol, barrier 35.6 kcal/mol
* CBC1=CCC1N[SiH2]S, ΔE +15.9 kcal/mol, barrier 36.2 kcal/mol
* C=[BH-]C(C=C)/C=[NH+]/[SiH2]S, ΔE +52.9 kcal/mol, barrier 55.8 kcal/mol
* CB/C(=C/C)[CH-]/[NH+]=[SiH]/S, ΔE +30.4 kcal/mol, barrier 77.4 kcal/mol